Isomers by computed energy, kcal/mol (gas phase, electronic energies; best shapes found; from a machine-learned potential, ±0.6 kcal/mol)

CC1=C(S)CSC1(C)O  0
C[C@H]1C(=S)CS[C@@]1(C)O  1
C/C=C(\S)CSC(C)=O  3
CC(=O)C(C)C(=S)CS  10

---

CC(CBr)CC(N)=O  0
CC(CBr)CNC=O  9
CC(/C=C\NO)CBr  66
C[C@H](CBr)C[C@@H]1NO1  70